Addition: 10 computed examples (gas phase, no zero-point energy; relative to separate molecules; closed-shell steps only)

reaction energy, barrier in kcal/mol
CC#CSCC.CCOPNC>>CCS[C]C(C)CCOPNC  11.5 ± 0.8  64.5 ± 2.2
CC1OC1=C=O.CNCC(=S)Cl>>CNC[C@]([S-])(Cl)[C@@]1(C#[O+])O[C@@H]1C  -5.7 ± 0.9  6.6 ± 0.8
C[C@H]1C[Si@@H]1Cl.[O-]C1=C=[NH+]NN1>>C[C@H]1C[Si@@]1(Cl)O[C@@H]1[C]NNN1  -26.3 ± 0.8  23.4 ± 0.8
CP(CN)CBr.ClC1=CC=C=C1>>CP(CBr)C[NH2+]C1[C-]=CC=C1Cl  -18.1 ± 2.2  8.9 ± 2.2
C=C(Cl)OCC.CCC1N=C1P>>CCOC(C)(Cl)N1C(P)=C1CC  -0.7 ± 0.8  43.4 ± 0.8
C[C@H]1CO[C@@H]1P.N=C(F)N=C=S>>C[C@@]1(N/C(F)=N\C=S)CO[C@@H]1P  -4.5 ± 0.8  66.2 ± 0.8
C=CC(C)N=S.CO/C=C\BO>>CO/C=C\B(O)CCC(C)N=S  -33.8 ± 2.2  24.4 ± 2.2
CC(=N)CSF.OC=C=C=CP>>CC(=N)C[S+](F)C(/C=C\P)=C/[O-]  -31.4 ± 0.8  54.2 ± 1.0
C/C=N/N.NC1C=NNC1>>C/C=N/N[C@H]1NNC[C@@H]1N  -5.9 ± 0.7  51.2 ± 0.7
C=C1PC=C1Br.N/C=N/C[SiH3]>>CC1=C(Br)C([SiH2]C/N=C/N)P1  -39.5 ± 0.8  40.4 ± 0.8